[R]CCBr with cyanide (substitution at carbon): calculated barriers against R (gas phase, no zero-point energy; relative to the pair in contact; products in contact; lowest routes found; machine-learned potential)

R = formyl: O=CCCBr.[C-]#N → N#CCCC=O.[Br-]

| R | barrier (kcal/mol) | reaction energy (kcal/mol) |
|---|---|---|
| 2-oxopropyl | 14.4 ± 0.7 | -42.1 ± 0.8 |
| formyl | 8.3 ± 0.6 | -45.9 ± 0.6 |
| methylsulfonyl | 14.8 ± 0.7 | -38.9 ± 0.7 |
| dimethylamino | 11.8 ± 0.6 | -43.2 ± 0.6 |
| cyanomethyl | 11.8 ± 0.7 | -42.2 ± 0.7 |
| H | 10.3 ± 0.5 | -43.5 ± 0.4 |
| methoxycarbonyl | 11.0 ± 0.7 | -42.2 ± 0.7 |
| trifluoromethoxy | 12.5 ± 0.8 | -43.8 ± 0.8 |
| isopropenyl | 10.6 ± 0.7 | -43.3 ± 0.7 |
| methylthio | 13.3 ± 0.6 | -40.0 ± 0.6 |
| acetyl | 13.2 ± 0.6 | -41.3 ± 0.6 |
| 4-methylphenyl | 12.8 ± 0.9 | -42.1 ± 0.9 |